[R]CN=C=N with furan (addition): computed barriers for 9 substituents R (electronic energies, gas phase; relative to separate molecules; lowest routes found; ±0.8 kcal/mol)

R = oxiranyl: N=C=NCC1CO1.c1ccoc1 → N#CN(C[C@@H]1CO1)[C@@H]1CC=CO1

barrier, reaction energy (kcal/mol)
dihydroxyboryl: 35.7, -10.4
hydroxy: 36.1, -10.2
H: 36.2, -10.4
ethynyl: 36.9, -9.8
acetyl: 37.0, -8.2
vinyl: 37.4, -10.7
trifluoromethoxy: 37.5, -9.6
oxiranyl: 38.1, -9.4
amino: 38.2, -9.4